Computed reactant, transition state and product (gas phase, no zero-point energy; machine-learned potential, ±5 kJ/mol)

C[C@H]1[C@@H](O)C[C@H]1C → C/C=C\O.C=CC (retro-[2+2] cycloaddition)

Reactant (Å):
C 1.975 -0.615 0.030
C 0.710 -0.109 0.687
C -0.530 -1.033 0.724
C -1.393 0.227 0.534
O -2.503 0.181 -0.335
C -0.163 0.959 -0.035
C -0.093 0.918 -1.550
H 2.407 -1.433 0.608
H 2.725 0.172 -0.048
H 1.773 -0.986 -0.974
H 0.932 0.241 1.697
H -0.576 -1.654 -0.171
H -0.697 -1.649 1.606
H -1.676 0.652 1.500
H -3.208 -0.300 0.102
H -0.032 1.984 0.313
H 0.868 1.295 -1.899
H -0.223 -0.091 -1.938
H -0.883 1.533 -1.979

Transition state (Å), 280 kJ/mol above it:
C 2.071 -0.865 0.471
C 0.816 -0.782 1.263
C -0.537 -0.910 0.650
C -1.201 0.457 0.412
O -2.479 0.289 -0.212
C -0.379 1.330 -0.475
C -0.273 1.051 -1.929
H 2.808 -1.513 0.951
H 2.547 0.114 0.355
H 1.880 -1.253 -0.530
H 0.881 -0.480 2.301
H -0.473 -1.429 -0.309
H -1.199 -1.497 1.296
H -1.323 0.950 1.382
H -2.971 -0.363 0.292
H 0.017 2.253 -0.078
H 0.660 1.435 -2.341
H -0.335 -0.017 -2.140
H -1.093 1.522 -2.483

Product (Å), at +74 kJ/mol:
C 1.523 -1.418 0.549
C 0.419 -2.130 1.264
C -0.866 -2.064 0.918
C -0.888 1.581 0.205
O -2.049 1.024 -0.269
C 0.100 1.941 -0.611
C 0.073 1.779 -2.097
H 2.057 -0.749 1.227
H 1.134 -0.824 -0.275
H 2.254 -2.128 0.160
H 0.704 -2.740 2.115
H -1.186 -1.465 0.075
H -1.622 -2.611 1.463
H -0.824 1.707 1.277
H -2.609 0.803 0.474
H 0.975 2.372 -0.146
H 0.265 2.730 -2.597
H 0.843 1.082 -2.428
H -0.891 1.404 -2.430

Bond lengths, start to saddle to product (Å; atoms in order): C2-C6 1.56, 2.99, 4.49; C3-C4 1.54, 1.54, 3.71